Calculated reaction energies (electronic energies, gas phase; from a machine-learned potential, ±0.7 kcal/mol)

reaction, reaction energy (kcal/mol)
CC(=O)[C@H](C)[C@@]12O[C@@H]1C2=S >> CC(=O)C(C)C(=O)C=C=S  -58
CC(=O)[C@H](C)[C@@]12O[C@@H]1C2=S >> CC(=O)C(C)C(=C=S)C=O  -56